Calculated reactions and barriers (gas phase, no zero-point energy; reactants and products apart)

reactant: BC(=[C:1]=CCl)[CH:2](O)[S:3][CH3:4]
product: BC(/[CH:1]=C/Cl)=[CH:2]\O.[S:3]=[CH2:4]
bonds: broken C2–S3, C4–H5; formed C1–H5
barrier: 139 ± 3 kJ/mol
reaction energy: +25 ± 3 kJ/mol

reactant: BC(=C=CCl)[CH:1]([OH:2])[S:3]C
product: BC(=C=CCl)[CH:1]=[O:2].C[SH:3]
bonds: broken C1–S3, O2–H4; formed S3–H4
barrier: 206 ± 3 kJ/mol
reaction energy: +61 ± 3 kJ/mol

reactant: C[S:4][CH:2](C(=C=CCl)[BH2:1])[OH:3]
product: C[SH+:4][BH2-:1]C(=C=CCl)[CH:2]=[O:3]
bonds: broken C2–S4, O3–H5; formed B1–S4, S4–H5
barrier: 207 ± 3 kJ/mol
reaction energy: -39 ± 3 kJ/mol

reactant: BC(=C=[CH:1]Cl)[CH:2](SC)[OH:3]
product: B/C(C#[C:1]Cl)=[CH:2]/SC.[OH2:3]
bonds: broken C1–H4, C2–O3; formed O3–H4
barrier: 241 ± 3 kJ/mol
reaction energy: +50 ± 3 kJ/mol

reactant: B[C:1](=C=CCl)[CH:2](SC)[OH:3]
product: B[CH:1]=C=CCl.CS[CH:2]=[O:3]
bonds: broken C1–C2, O3–H4; formed C1–H4
barrier: 372 ± 3 kJ/mol
reaction energy: +34 ± 3 kJ/mol


reactant: CC(C=[CH2:3])=[CH2:2].ClC[SH:1]
product: CC(=C[CH2:3][S:1]CCl)[CH3:2]
bonds: broken S1–H4; formed S1–C3, H4–C2
barrier: 120 ± 2 kJ/mol
reaction energy: -102 ± 2 kJ/mol

reactant: CC(C=[CH2:3])=[CH2:2].ClC[SH:1]
product: C/C(=C/[CH3:3])[CH2:2][S:1]CCl
bonds: broken S1–H4; formed S1–C2, H4–C3
barrier: 122 ± 2 kJ/mol
reaction energy: -92 ± 2 kJ/mol

reactant: CC(C=[CH2:3])=[CH2:2].S[CH2:1]Cl
product: CC(=C[CH2:3][CH:1](S)Cl)[CH3:2]
bonds: broken C1–H4; formed C1–C3, H4–C2
barrier: 204 ± 9 kJ/mol
reaction energy: -100 ± 2 kJ/mol

reactant: CC(C=[CH2:3])=[CH2:2].S[CH2:1]Cl
product: C/C(=C/[CH3:3])[CH2:2][CH:1](S)Cl
bonds: broken C1–H4; formed C1–C2, H4–C3
barrier: 207 ± 9 kJ/mol
reaction energy: -97 ± 2 kJ/mol

reactant: C=C(C)[CH:2]=[CH2:3].ClC[SH:1]
product: C=C(C)[CH2:2][CH2:3][S:1]CCl
bonds: broken S1–H4; formed S1–C3, H4–C2
barrier: 219 ± 2 kJ/mol
reaction energy: -85 ± 2 kJ/mol


reactant: C=C(OC)[CH:3]=[CH2:4].ClCO[c:1]1cc[cH:2]cc1
product: C=C(OC)[C@@H:3]1[C@@H:2]2C=C[C@@:1](OCCl)(C=C2)[CH2:4]1
bonds: formed C1–C4, C2–C3
barrier: 150 ± 4 kJ/mol
reaction energy: +24 ± 4 kJ/mol


reactant: C[C:1](/C=C/C=O)([NH2:2])[OH:3]
product: C[C:1](/C=C/C=O)=[O:3].[NH3:2]
bonds: broken C1–N2, O3–H4; formed N2–H4
barrier: 171 ± 2 kJ/mol
reaction energy: +29 ± 2 kJ/mol

reactant: C[C:1](/C=C/C=O)([NH2:2])[OH:3]
product: C[C:1](/C=C/C=O)=[NH:2].[OH2:3]
bonds: broken C1–O3, N2–H4; formed O3–H4
barrier: 230 ± 2 kJ/mol
reaction energy: +48 ± 2 kJ/mol

reactant: N[C:2](/C=C/C=O)([CH3:1])[OH:3]
product: N[C:2](/C=C/C=O)=[CH2:1].[OH2:3]
bonds: broken C1–H4, C2–O3; formed O3–H4
barrier: 252 ± 2 kJ/mol
reaction energy: +46 ± 2 kJ/mol

reactant: CC(O)([NH2:1])/[CH:2]=C/C=O
product: CC(O)([NH3+:1])/[C-:2]=C/C=O
bonds: broken C2–H3; formed N1–H3
barrier: 274 ± 2 kJ/mol
reaction energy: +246 ± 2 kJ/mol

reactant: CC(O)([NH2:1])/[CH:2]=[CH:3]/C=O
product: C[C@@]1(O)[NH:1][C@@H:2]1[CH2:3]C=O
bonds: broken N1–H4; formed N1–C2, C3–H4
barrier: 312 ± 2 kJ/mol
reaction energy: +60 ± 2 kJ/mol

reactant: N[C:2](/C=C/C=O)([CH3:1])[OH:3]
product: N[C:2](/C=C/C=O)=[O:3].[CH4:1]
bonds: broken C1–C2, O3–H4; formed C1–H4
barrier: 323 ± 2 kJ/mol
reaction energy: -16 ± 2 kJ/mol


reactant: C#C[C:1]1([Br:2])COB[SiH2:3]1
product: C#C[C@@H:1]1COB[Si@@H:3]1[Br:2]
bonds: broken C1–Br2, Si3–H4; formed C1–H4, Br2–Si3
barrier: 176 ± 2 kJ/mol
reaction energy: -155 ± 2 kJ/mol

reactant: Br[C:2]1(C#[CH:1])COB[SiH2:3]1
product: Br[C:2]1=C=[CH:1][SiH2:3]BOC1
bonds: broken C2–Si3; formed C1–Si3
barrier: 179 ± 2 kJ/mol
reaction energy: +11 ± 2 kJ/mol

reactant: C#C[C:1]1([Br:2])[SiH2]BO[CH2:3]1
product: C#C[C:1]1=[CH:3]OB[SiH2]1.[BrH:2]
bonds: broken C1–Br2, C3–H4; formed Br2–H4
barrier: 206 ± 2 kJ/mol
reaction energy: +53 ± 2 kJ/mol


reactant: C[C:1](CCCl)=[O:2].C[P:4](C)(C)=[CH2:3]
product: C[C:1]1(CCCl)[O:2][P:4](C)(C)(C)[CH2:3]1
bonds: formed C1–C3, O2–P4
barrier: 21 ± 3 kJ/mol
reaction energy: -106 ± 3 kJ/mol